Calculated reactions (electronic energies, gas phase; products apart; closed-shell steps only; from a machine-learned potential)

reactant: C=CC/C(=N/[OH:1])c1scc[cH:2]1
product: C=CC/C(N=[O:1])=C1\SC=C[CH2:2]1
bonds: broken O1-H3; formed C2-H3
reaction energy: 118 ± 3 kJ/mol
barrier: 178 ± 3 kJ/mol

reactant: c1csc(/[C:3](C[CH:2]=[CH2:1])=N\[OH:4])c1
product: c1csc([C@:3]2(N=[O:4])C[C@H:2]2[CH3:1])c1
bonds: broken O4-H5; formed C1-H5, C2-C3
reaction energy: 82 ± 3 kJ/mol
barrier: 274 ± 3 kJ/mol

reactant: CS/C(C[CH:2]=[CH2:1])=N/[OH:3]
product: CSC1=N[O:3][CH:2]([CH3:1])C1
bonds: broken O3-H4; formed C1-H4, C2-O3
reaction energy: -62 ± 2 kJ/mol
barrier: 217 ± 2 kJ/mol

reactant: CS/C(C[CH:2]=[CH2:1])=N/[OH:3]
product: CSC1=N[O:3][CH2:1][CH2:2]C1
bonds: broken O3-H4; formed C1-O3, C2-H4
reaction energy: -39 ± 2 kJ/mol
barrier: 301 ± 2 kJ/mol

reactant: C=CC/C(=N/[OH:1])c1occ[cH:2]1
product: C=CC/C(N=[O:1])=C1\OC=C[CH2:2]1
bonds: broken O1-H3; formed C2-H3
reaction energy: 110 ± 3 kJ/mol
barrier: 184 ± 3 kJ/mol

reactant: c1coc(/[C:3](C[CH:2]=[CH2:1])=N\[OH:4])c1
product: c1coc([C@@:3]2(N=[O:4])C[C@H:2]2[CH3:1])c1
bonds: broken O4-H5; formed C1-H5, C2-C3
reaction energy: 80 ± 3 kJ/mol
barrier: 279 ± 3 kJ/mol

reactant: O/N=C(/[CH2:2]C=[CH2:1])[c:3]1occ[cH:4]1
product: O/N=C1/[CH:2]=C[CH2:1][C:3]12OC=C[CH2:4]2
bonds: broken C2-H5; formed C1-C3, C4-H5
reaction energy: -1 ± 3 kJ/mol
barrier: 395 ± 9 kJ/mol

reactant: FC(F)(F)O/[C:3](C[CH:2]=[CH2:1])=N/[OH:4]
product: FC(F)(F)O[C@@:3]1(N=[O:4])C[C@@H:2]1[CH3:1]
bonds: broken O4-H5; formed C1-H5, C2-C3
reaction energy: 83 ± 3 kJ/mol
barrier: 186 ± 3 kJ/mol

reactant: FC(F)(F)O/C(C[CH:2]=[CH2:1])=N/[OH:3]
product: FC(F)(F)OC1=N[O:3][CH:2]([CH3:1])C1
bonds: broken O3-H4; formed C1-H4, C2-O3
reaction energy: -51 ± 3 kJ/mol
barrier: 227 ± 3 kJ/mol

reactant: FC(F)(F)O/C(C[CH:2]=[CH2:1])=N/[OH:3]
product: FC(F)(F)OC1=N[O:3][CH2:1][CH2:2]C1
bonds: broken O3-H4; formed C1-O3, C2-H4
reaction energy: -41 ± 3 kJ/mol
barrier: 340 ± 3 kJ/mol

reactant: C=CC/[C:1](=[N:2]/[OH:3])[Si:4](C)(C)C
product: C=CC[C:1]#[N:2].C[Si:4](C)(C)[OH:3]
bonds: broken C1-Si4, N2-O3; formed O3-Si4
reaction energy: -230 ± 3 kJ/mol
barrier: 156 ± 3 kJ/mol

reactant: C=CC/[C:1](=N/[OH:2])[Br:3]
product: C=CC[C:1]#[N+][O-:2].[BrH:3]
bonds: broken C1-Br3, O2-H4; formed Br3-H4
reaction energy: 117 ± 2 kJ/mol
barrier: 144 ± 2 kJ/mol

reactant: C=C[CH2:1]/[C:2](=N/O)[Br:3]
product: C=C[CH:1]=[C:2]=NO.[BrH:3]
bonds: broken C1-H4, C2-Br3; formed Br3-H4
reaction energy: 147 ± 2 kJ/mol
barrier: 262 ± 2 kJ/mol

reactant: Br/[C:3](C[CH:2]=[CH2:1])=N\[OH:4]
product: Br[C@@:3]1(N=[O:4])C[C@@H:2]1[CH3:1]
bonds: broken O4-H5; formed C1-H5, C2-C3
reaction energy: 85 ± 2 kJ/mol
barrier: 283 ± 2 kJ/mol

reactant: C=C[CH2:1]/C(Br)=[N:2]/O
product: C=C/[CH:1]=C(\Br)[NH:2]O
bonds: broken C1-H3; formed N2-H3
reaction energy: 44 ± 2 kJ/mol
barrier: 283 ± 2 kJ/mol

reactant: C=C[CH2:1]/[C:2](Br)=[N:3]/O
product: C=C[C@H:1]1[C@@H:2](Br)[N:3]1O
bonds: broken C1-H4; formed C1-N3, C2-H4
reaction energy: 104 ± 2 kJ/mol
barrier: 293 ± 2 kJ/mol

reactant: CC(=O)C/[C:3](C[CH:2]=[CH2:1])=N/[OH:4]
product: CC(=O)C[C@@:3]1(N=[O:4])C[C@@H:2]1[CH3:1]
bonds: broken O4-H5; formed C1-H5, C2-C3
reaction energy: 74 ± 3 kJ/mol
barrier: 185 ± 3 kJ/mol

reactant: CC(=O)C/C(C[CH:2]=[CH2:1])=N/[OH:3]
product: CC(=O)CC1=N[O:3][CH2:1][CH2:2]C1
bonds: broken O3-H4; formed C1-O3, C2-H4
reaction energy: -37 ± 3 kJ/mol
barrier: 308 ± 3 kJ/mol

reactant: C=CC/C(=[N:1]\O)[SH:2]
product: C=CCC([NH:1]O)=[S:2]
bonds: broken S2-H3; formed N1-H3
reaction energy: -22 ± 2 kJ/mol
barrier: 136 ± 2 kJ/mol

reactant: S/[C:3](C[CH:2]=[CH2:1])=N/[OH:4]
product: S[C@:3]1(N=[O:4])C[C@H:2]1[CH3:1]
bonds: broken O4-H5; formed C1-H5, C2-C3
reaction energy: 78 ± 2 kJ/mol
barrier: 187 ± 2 kJ/mol

reactant: COC/[C:3](C[CH:2]=[CH2:1])=N/[OH:4]
product: COC[C@@:3]1(N=[O:4])C[C@@H:2]1[CH3:1]
bonds: broken O4-H5; formed C1-H5, C2-C3
reaction energy: 76 ± 3 kJ/mol
barrier: 186 ± 3 kJ/mol

reactant: COC/C(C[CH:2]=[CH2:1])=N/[OH:3]
product: COCC1=N[O:3][CH:2]([CH3:1])C1
bonds: broken O3-H4; formed C1-H4, C2-O3
reaction energy: -59 ± 3 kJ/mol
barrier: 220 ± 3 kJ/mol

reactant: C=CC/C(=[N:1]\O)[CH2:2][O:3][CH3:4]
product: C=CCC([NH:1]O)=[CH2:2].[O:3]=[CH2:4]
bonds: broken C2-O3, C4-H5; formed N1-H5
reaction energy: 91 ± 3 kJ/mol
barrier: 254 ± 3 kJ/mol

reactant: COC/C(C[CH:2]=[CH2:1])=N/[OH:3]
product: COCC1=N[O:3][CH2:1][CH2:2]C1
bonds: broken O3-H4; formed C1-O3, C2-H4
reaction energy: -36 ± 3 kJ/mol
barrier: 308 ± 3 kJ/mol

reactant: C=C[CH2:1]/[C:2](COC)=N\[OH:3]
product: C=C[CH3:1].COC[C:2]#[N+][O-:3]
bonds: broken C1-C2, O3-H4; formed C1-H4
reaction energy: 145 ± 3 kJ/mol
barrier: 330 ± 3 kJ/mol

reactant: FC1=N[NH:1]C[CH2:2]1
product: FC1=[CH:2]C[NH2+:1][N-]1
bonds: broken C2-H3; formed N1-H3
reaction energy: 158 ± 2 kJ/mol
barrier: 247 ± 2 kJ/mol

reactant: FC1=[N:2][NH:1]CC1
product: F[C-]1CC[N:1]=[NH+:2]1
bonds: broken N1-H3; formed N2-H3
reaction energy: 131 ± 2 kJ/mol
barrier: 297 ± 2 kJ/mol

reactant: F[C:2]1=N[NH:1][CH2:4][CH2:3]1
product: F[CH:2](N=[NH:1])[CH:3]=[CH2:4]
bonds: broken N1-C4, C3-H5; formed C2-H5
reaction energy: 97 ± 2 kJ/mol
barrier: 367 ± 2 kJ/mol

reactant: F[C:2]1=N[NH:1]CC1
product: F[CH:2]1CC[N:1]=N1
bonds: broken N1-H3; formed C2-H3
reaction energy: 9 ± 2 kJ/mol
barrier: 452 ± 9 kJ/mol

reactant: C1CC([CH2:2][O:3][CH3:4])=[N:1]N1
product: C1CC(=[CH2:2])[NH:1]N1.[O:3]=[CH2:4]
bonds: broken C2-O3, C4-H5; formed N1-H5
reaction energy: 91 ± 2 kJ/mol
barrier: 240 ± 2 kJ/mol

reactant: COCC1=N[NH:1]C[CH2:2]1
product: COCC1=[CH:2]C[NH2+:1][N-]1
bonds: broken C2-H3; formed N1-H3
reaction energy: 165 ± 2 kJ/mol
barrier: 258 ± 2 kJ/mol

reactant: COCC1=NN[CH2:2][CH2:1]1
product: COCC([N-][NH+]=[CH2:2])=[CH2:1]
bonds: broken C1-C2
reaction energy: 151 ± 2 kJ/mol
barrier: 280 ± 3 kJ/mol

reactant: CO[CH2:2]C1=[N:1]NCC1
product: CO/[CH:2]=C1\CCN[NH:1]1
bonds: broken C2-H3; formed N1-H3
reaction energy: 58 ± 2 kJ/mol
barrier: 312 ± 2 kJ/mol

reactant: COC[C:2]1=N[NH:1][CH2:4][CH2:3]1
product: COC[CH:2](N=[NH:1])[CH:3]=[CH2:4]
bonds: broken N1-C4, C3-H5; formed C2-H5
reaction energy: 100 ± 2 kJ/mol
barrier: 354 ± 2 kJ/mol

reactant: C#CC1=[N:1][NH:2]CC1
product: C#C[C-]1CC[N:2]=[NH+:1]1
bonds: broken N2-H3; formed N1-H3
reaction energy: 85 ± 2 kJ/mol
barrier: 271 ± 2 kJ/mol

reactant: C#CC1=NN[CH2:1][CH2:2]1
product: C#CC([N-][NH+]=[CH2:1])=[CH2:2]
bonds: broken C1-C2
reaction energy: 147 ± 2 kJ/mol
barrier: 282 ± 2 kJ/mol

reactant: C#CC1=N[NH:1][CH2:3][CH2:2]1
product: C#C/C(N=[NH:1])=[CH:2]/[CH3:3]
bonds: broken N1-C3, C2-H4; formed C3-H4
reaction energy: 78 ± 2 kJ/mol
barrier: 345 ± 2 kJ/mol

reactant: C#C[C:1]1=N[NH:2][CH2:3][CH2:4]1
product: C#C[CH:1](N=[NH:2])[CH:4]=[CH2:3]
bonds: broken N2-C3, C4-H5; formed C1-H5
reaction energy: 114 ± 2 kJ/mol
barrier: 352 ± 2 kJ/mol

reactant: C(C1=N[NH:2]CC1)#[CH:1]
product: C(=C1CC[N:2]=N1)=[CH2:1]
bonds: broken N2-H3; formed C1-H3
reaction energy: 8 ± 2 kJ/mol
barrier: 397 ± 2 kJ/mol

reactant: C#C[C:2]1=N[NH:1]CC1
product: C#C[CH:2]1CC[N:1]=N1
bonds: broken N1-H3; formed C2-H3
reaction energy: 25 ± 2 kJ/mol
barrier: 466 ± 9 kJ/mol